Calculated reaction energies (electronic energies, gas phase; reactants and products apart; closed-shell steps only; from a machine-learned potential)

CC(=C=O)N(C)C(C)F
→ C=CN(C)C(C)=C=O.F: reaction energy 18.0 ± 0.6 kcal/mol
→ C/N=C(/C)C=O.C=CF: reaction energy 21.5 ± 0.6 kcal/mol
→ C/N=C(/C)F.CC#CO: reaction energy 36.6 ± 0.6 kcal/mol
→ C=CF.CNC(C)=C=O: reaction energy 31.4 ± 0.6 kcal/mol

B1C=COC1.C/N=C(/C)CS
→ CC(CS)N(C)B1C=COC1: reaction energy -49.8 ± 0.8 kcal/mol
→ C=N[C@@](C)(CS)[C@@H]1CBCO1: reaction energy -4.1 ± 0.8 kcal/mol
→ C=N[C@@](C)(CS)[C@H]1BCOC1: reaction energy 2.2 ± 0.8 kcal/mol

C[C@@]1(O)C=CCCS[C@]1(O)Cl
→ CC1(O)C=CCCSC1=O.Cl: reaction energy 5.9 ± 0.8 kcal/mol
→ CC(O)(/C=C\CCS)C(=O)Cl: reaction energy 2.1 ± 0.8 kcal/mol
→ CC1=CC=CCSC1(O)Cl.O: reaction energy 13.2 ± 0.8 kcal/mol
→ C=C1C=CCCSC1(O)Cl.O: reaction energy 16.3 ± 0.8 kcal/mol
→ C[C@@]12O[C@@H]1CCCS[C@]2(O)Cl: reaction energy 12.6 ± 0.8 kcal/mol
→ CC(=O)/C=C\CCSC(O)Cl: reaction energy 6.7 ± 0.8 kcal/mol

OC(O)(P)C1(Cl)C=C(Cl)SN1
→ Cl.OC(O)(P)c1cc(Cl)sn1: reaction energy -11.4 ± 0.8 kcal/mol
→ O.O=C(P)C1(Cl)C=C(Cl)SN1: reaction energy 9.1 ± 0.8 kcal/mol
→ O.OC(=P)C1(Cl)C=C(Cl)SN1: reaction energy 16.1 ± 0.8 kcal/mol
→ ClC1=CC(Cl)SN1.O=C(O)P: reaction energy 0.1 ± 0.8 kcal/mol
→ ClC1=CC(Cl)SN1.OC(O)=P: reaction energy 17.5 ± 0.8 kcal/mol

C/C=C\CC=C=C(C)C
→ C=C[C@@H]1C[C@@H]1C=C(C)C: reaction energy -5.2 ± 0.4 kcal/mol
→ C#CC(C)(C)C(C)C=C: reaction energy 2.8 ± 0.4 kcal/mol
→ C/C=C\C1CC1=C(C)C: reaction energy 4.1 ± 0.4 kcal/mol

C[C@@]12CCO[C@@H]1COC2
→ CC1(CCO)C=COC1: reaction energy 10.0 ± 0.4 kcal/mol
→ CC1(CC=O)CCOC1: reaction energy 1.8 ± 0.4 kcal/mol
→ C[C@@]12CCO[C@@H](C1)OC2: reaction energy -7.0 ± 0.4 kcal/mol
→ C=C1OCCC1(C)CO: reaction energy 3.9 ± 0.4 kcal/mol